Loss of hydrogen fluoride, calculated barrier and reaction energy (gas phase, no zero-point energy; products apart; closed-shell steps only; from a machine-learned potential, ±0.6 kcal/mol)

barrier, reaction energy in kcal/mol
- N=C[C@@H]1CCC[C@@]1(F)P → F.N=CC1CCC=C1P: 52.4, 10.9
- N=C[C@@H]1CCC[C@@]1(F)P → F.N=CC1CCCC1=P: 49.6, 10.7
- N[C@@H]1P[C@@](N)(F)CS1 → F.NC1=CSC(N)P1: 39.8, 12.4
- C/N=C(\C)C(C)NCF → C=NC(C)/C(C)=N/C.F: 45.0, 14.1
- C/C=C/C(F)C#CCF → CC=C=CC#CCF.F: 73.1, 20.0
- C#C[C@@H](F)C[C@@H](F)CC → C#CC(F)/C=C/CC.F: 60.1, 16.8
- CN=C=C(F)/C=C(\C)C(N)F → CN=C=C(F)/C=C(\C)C=N.F: 44.8, 11.0
- CC#CC(C)(F)C#CC → C=C(C#CC)C#CC.F: 57.0, 7.4
- C/C=C\C(F)(S)C(C)=N → C/C=C\C(=S)C(C)=N.F: 43.7, 5.0
- CCC(C)(F)SC#N → C=C(CC)SC#N.F: 61.3, 15.6
- C/N=C1/O[C@@H](F)[C@@]1(N)F → C/N=C1/OC(F)C1=N.F: 57.2, 16.3
- C[C@@H](N)[C@@](C)(F)C=N → C=C(C=N)C(C)N.F: 62.0, 14.0
- C=C(C)C1(F)CCN1 → C=C(C)C1=NCC1.F: 41.2, 9.9
- COCC(C)(F)C=S → C=C(C=S)COC.F: 61.2, 9.9
- CC(N)(F)/N=C/S → CC(=N)/N=C/S.F: 33.2, 13.5
- C=C1CN(C)NCC1(O)F → C=C1CN(C)NC=C1O.F: 65.5, 17.9
- CCC(C)(CC)C(C)F → CC[C@@]1(C)CC[C@H]1C.F: 88.7, 16.9
- C[C@@H]1CC[C@H](F)CN1 → CC1CCC=CN1.F: 67.3, 10.3
- CCOC(F)(Cl)C(N)=S → CCOC1(Cl)SC1=N.F: 37.8, 35.0
- F[C@@]12CCC[C@]1(Br)CC2 → BrC12CCC=C1CC2.F: 71.0, 26.2